Calculated reaction energies (gas phase, electronic energies; ±0.016 eV)

Start: CCC1=C(C)C=CCC1

| product | reaction energy (eV) | kind |
|---|---|---|
| CCC1CC=CC=C1C | +0.04 | [1,5] hydrogen shift |
| CCC1=CCCC=C1C | -0.01 | [1,5] hydrogen shift |
| CC[C@]12C[C@H]1CC=C2C | +0.42 |  |
| CC1=CCCCC12CC2 | +0.33 |  |